Partners for CN(C)/C=C\CCl: lowest computed barriers found (electronic energies, gas phase; relative to separate molecules; ±0.8 kcal/mol)

| partner | products | barrier (kcal/mol) | reaction energy (kcal/mol) |
|---|---|---|---|
| dimethylborane | CB(C)C(CCl)CN(C)C | 5 | -31 |
| pyrrole | CN(C)[C@@H](CCCl)[C@@H]1C=CC=N1 | 34 | -7 |
| hydrogen cyanide | CN(C)C(C=N)/C=C/Cl | 42 | -5 |
| N,N-dimethylvinylamine | CN(C)[C@@H]1C[N+](C)(C)[CH-][C@H]1CCl | 44 | +26 |
| methyl vinyl ether | CO[C@@H](C)[C@H](/C=C\Cl)N(C)C | 48 | -17 |